Easiest reactions found, calculated (gas phase, electronic energies; reactants and products apart; closed-shell steps only)

**C=CC(P)OC.CC1=CC1C**
→ CO/C(P)=C/C[C@@]1(C)C[C@@H]1C: Ea = 1.12 ± 0.03 eV; ΔE = -2.32 ± 0.03 eV  (addition)

* * *

**O=N/C(Cl)=C1\CC1Cl**
→ Cl/C=C1/CON=C1Cl: Ea = 1.16 ± 0.02 eV; ΔE = -1.72 ± 0.02 eV  ([1,5] shift of a group)
→ O/N=C(/Cl)C1=CC1Cl: Ea = 1.52 ± 0.02 eV; ΔE = -0.21 ± 0.02 eV  ([1,5] hydrogen shift)
→ O=NC(Cl)(Cl)C1=CC1: Ea = 3.11 ± 0.09 eV; ΔE = 0.91 ± 0.02 eV  ([1,3] shift of a group)
→ Cl.O=NC(Cl)=C1C=C1: Ea = 3.32 ± 0.09 eV; ΔE = 1.11 ± 0.02 eV  (loss of hydrogen chloride)

* * *

**C[C@@]12CCN1[C@@H]2Cl**
→ CC1(Cl)C=NCC1: Ea = 0.80 ± 0.02 eV; ΔE = -1.66 ± 0.02 eV
→ C=NC(Cl)C(=C)C: Ea = 1.78 ± 0.02 eV; ΔE = -0.72 ± 0.02 eV
→ CC1(/N=C/Cl)CC1: Ea = 2.49 ± 0.02 eV; ΔE = -0.49 ± 0.02 eV
→ C=CCC/N=C\Cl: Ea = 2.61 ± 0.02 eV; ΔE = -0.75 ± 0.02 eV

* * *

**C=C1N=CCC1O**
→ C=C1C=CC=N1.O: Ea = 2.62 ± 0.02 eV; ΔE = 0.26 ± 0.02 eV  (loss of water)
→ C[C@@]12N=CC[C@@H]1O2: Ea = 2.86 ± 0.02 eV; ΔE = 0.37 ± 0.02 eV
→ CC1=NC=CC1O: Ea = 3.20 ± 0.02 eV; ΔE = 0.03 ± 0.02 eV  ([1,5] hydrogen shift)
→ C=C1N[C@@H]2C[C@H]1O2: Ea = 3.72 ± 0.02 eV; ΔE = 1.18 ± 0.02 eV
→ C=C/N=C\CC=O: Ea = 3.74 ± 0.02 eV; ΔE = 0.64 ± 0.02 eV
→ C=CCC(O)C#N: Ea = 3.91 ± 0.02 eV; ΔE = 0.04 ± 0.02 eV
→ C=C(C=O)/N=C\C: Ea = 3.92 ± 0.02 eV; ΔE = 0.35 ± 0.02 eV

* * *

**C=C(F)CCCO**
→ CC1(F)CCCO1: Ea = 2.32 ± 0.02 eV; ΔE = -0.96 ± 0.02 eV
→ C=CCC(=C)F.O: Ea = 3.10 ± 0.02 eV; ΔE = 0.54 ± 0.02 eV  (loss of water)
→ C#CCCCO.F: Ea = 3.19 ± 0.02 eV; ΔE = 1.17 ± 0.02 eV  (loss of hydrogen fluoride)
→ C=C=CCCO.F: Ea = 3.27 ± 0.02 eV; ΔE = 1.14 ± 0.02 eV  (loss of hydrogen fluoride)
→ FC1CCCOC1: Ea = 3.46 ± 0.02 eV; ΔE = -0.48 ± 0.02 eV
→ C=C(F)CC.C=O: Ea = 4.11 ± 0.02 eV; ΔE = 0.79 ± 0.02 eV  (loss of formaldehyde)

* * *

**C=C=C(CN)OC=N**
→ NCC#CCNC=O: Ea = 1.42 ± 0.02 eV; ΔE = -0.81 ± 0.02 eV  ([3,3] sigmatropic shift)
→ C#N.C=CC(=O)CN: Ea = 1.45 ± 0.03 eV; ΔE = -0.82 ± 0.02 eV  (loss of hydrogen cyanide)
→ C=C=C=CN.NC=O: Ea = 2.36 ± 0.02 eV; ΔE = 0.05 ± 0.02 eV
→ Cc1ncoc1CN: Ea = 2.73 ± 0.03 eV; ΔE = -2.10 ± 0.02 eV

* * *

**CC(=S)C1CNCS1**
→ C/C(S)=C/CNC=S: Ea = 1.78 ± 0.02 eV; ΔE = 0.12 ± 0.02 eV
→ C=NCC(S)C(C)=S: Ea = 1.93 ± 0.02 eV; ΔE = 0.74 ± 0.02 eV
→ CC1=CCNCSS1: Ea = 2.52 ± 0.09 eV; ΔE = 0.19 ± 0.02 eV  ([1,3] shift of a group)
→ C=C(S)C1CNCS1: Ea = 2.55 ± 0.02 eV; ΔE = 0.24 ± 0.02 eV  ([1,3] hydrogen shift)
→ C/C([S-])=C1/C[NH2+]CS1: Ea = 2.60 ± 0.02 eV; ΔE = 1.36 ± 0.03 eV  (hydrogen shift)

* * *

**N[C@@H]1C=C([C@H](O)CF)[C@H](O)C1**
→ N.O[C@@H]1C=CC=C1[C@H](O)CF: Ea = 2.81 ± 0.03 eV; ΔE = 0.66 ± 0.03 eV  (loss of ammonia)
→ N[C@H]1C=CC([C@H](O)CF)=C1.O: Ea = 2.83 ± 0.03 eV; ΔE = 0.62 ± 0.03 eV  (loss of water)
→ O[C@H](CF)[C@@H]1[C@H]2N[C@H]2C[C@H]1O: Ea = 3.49 ± 0.03 eV; ΔE = 0.56 ± 0.03 eV
→ C[C@H](N)/C=C(\C=O)[C@H](O)CF: Ea = 3.76 ± 0.03 eV; ΔE = 0.23 ± 0.03 eV
→ C=C([C@H](O)CF)[C@H](O)CC=N: Ea = 4.34 ± 0.03 eV; ΔE = 0.57 ± 0.03 eV

* * *

**CN/C(S)=C(\C)NO**
→ CNC(=S)C(C)=N.O: Ea = 0.66 ± 0.02 eV; ΔE = -2.21 ± 0.02 eV  (loss of water)

* * *

**N=CC(/C=N/N)CO**
→ C=O.N/C=C/C=N/N: Ea = 1.37 ± 0.02 eV; ΔE = 0.91 ± 0.02 eV  (loss of formaldehyde)
→ C=O.N=C/C=C\NN: Ea = 1.66 ± 0.02 eV; ΔE = 0.97 ± 0.02 eV  (loss of formaldehyde)
→ C=C(C=N)/C=N/N.O: Ea = 2.48 ± 0.02 eV; ΔE = 0.38 ± 0.02 eV  (loss of water)
→ N/C=C(/C=N/N)CO: Ea = 2.85 ± 0.02 eV; ΔE = -0.13 ± 0.02 eV  ([1,3] hydrogen shift)
→ N.N#CC(C=N)CO: Ea = 2.89 ± 0.02 eV; ΔE = -0.79 ± 0.02 eV  (loss of ammonia)

* * *

**C/C(N)=C(/[SiH3])P**
→ CC(=N)C([SiH3])P: Ea = 2.42 ± 0.02 eV; ΔE = 0.11 ± 0.02 eV  ([1,3] hydrogen shift)
→ CC(=N)C(=[SiH2])P.[H][H]: Ea = 2.54 ± 0.02 eV; ΔE = 2.24 ± 0.02 eV  (loss of hydrogen)
→ CC(N)C([SiH3])=P: Ea = 2.77 ± 0.02 eV; ΔE = 0.36 ± 0.02 eV  ([1,3] hydrogen shift)
→ C=C([NH3+])[C-]([SiH3])P: Ea = 3.27 ± 0.02 eV; ΔE = 2.13 ± 0.02 eV  ([1,3] hydrogen shift)
→ CC(=N)C([SiH3])=P.[H][H]: Ea = 3.63 ± 0.02 eV; ΔE = 1.41 ± 0.02 eV  (loss of hydrogen)

* * *

**C=C(S)OC(C)OOF**
→ C=C([S-])OC(C)[O+]=O.F: Ea = 0.94 ± 0.09 eV; ΔE = -1.07 ± 0.09 eV  (loss of hydrogen fluoride)
→ C=C(S)O/C(C)=[O+]/[O-].F: Ea = 1.33 ± 0.09 eV; ΔE = -1.65 ± 0.03 eV  (loss of hydrogen fluoride)
→ C=C(S)OC(C)=O.OF: Ea = 1.89 ± 0.03 eV; ΔE = -2.32 ± 0.03 eV
→ C=COOF.CC(=O)S: Ea = 2.06 ± 0.03 eV; ΔE = 0.19 ± 0.03 eV